Substituent effects on [R]C1=CC2CCC1C2 ([1,3] shift of a group), computed (gas phase, electronic energies; closed-shell steps only; lowest routes found; machine-learned potential)

R = acetamido: CC(=O)NC1=C[C@@H]2CC[C@H]1C2 → CC(=O)N[C@]12C=CCC[C@H]1C2

barrier, kcal/mol
C#CC1=C[C@@H]2CC[C@H]1C2 → C#C[C@]12C=CCC[C@H]1C2: 59.5 ± 2.0
NC(=O)C1=C[C@@H]2CC[C@H]1C2 → NC(=O)[C@]12C=CCC[C@H]1C2: 60.4 ± 2.1
BrC1=C[C@@H]2CC[C@H]1C2 → Br[C@]12C=CCC[C@H]1C2: 61.5 ± 2.1
CN(C)C1=C[C@@H]2CC[C@H]1C2 → CN(C)[C@]12C=CCC[C@H]1C2: 62.1 ± 2.1
N#CCC1=C[C@@H]2CC[C@H]1C2 → N#CC[C@]12C=CCC[C@H]1C2: 62.2 ± 2.1
CC(=O)NC1=C[C@@H]2CC[C@H]1C2 → CC(=O)N[C@]12C=CCC[C@H]1C2: 62.3 ± 2.1